Isomers by computed energy, kJ/mol (electronic energies, gas phase; best shapes found; machine-learned potential, ±3 kJ/mol)

| isomer | energy |
|---|---|
| CC(=S)C1=CCC(OC#N)=C1 | 0 |
| C=CC(=C=COC#N)C(C)=S | 164 |
| C=C/C(C#COC#N)=C(\C)S | 222 |
| C=C(S)/C(C#COC#N)=C\C | 241 |

| isomer | energy |
|---|---|
| C=C1N/C(=N\C)COC1=O | 0 |
| C=C1N/C(=N/C)COC1=O | 9 |
| C=NC(=C)NC(=C)C(=O)O | 41 |
| C=C1NC2(CN2C)OC1=O | 87 |
| C=C1N=C(C)N(C)OC1=O | 127 |
| C=C1NC(=C)N(C)OC1=O | 171 |
| CN1OC(=O)[C@]23CC[C@@]12N3 | 300 |
| C=C1[N-]C(=C)[NH+](C)OC1=O | 326 |